Computed activation energies (gas phase, no zero-point energy; relative to separate molecules; closed-shell steps only; from a machine-learned potential)

{
 "reactant": "C=CCc1ccc(C(F)(F)F)[nH]1",
 "reactions_kj_mol": [
  {
   "product": "C=CCC1C=CC(C(F)(F)F)=N1",
   "barrier": 214,
   "error": 4,
   "type": "[1,5] hydrogen shift"
  },
  {
   "product": "FC(F)(F)C1=CC2CCCC2=N1",
   "barrier": 342,
   "error": 4
  }
 ]
}

---

{
 "reactant": "O[C@@H]1C[C@](O)(S)BNP1",
 "reactions_kj_mol": [
  {
   "product": "O.OC1CC(=S)BNP1",
   "barrier": 168,
   "error": 3,
   "type": "loss of water"
  },
  {
   "product": "O[C@@H]1C[C@]2(O)SB2NP1.[H][H]",
   "barrier": 194,
   "error": 3,
   "type": "loss of hydrogen"
  },
  {
   "product": "O=C1BNPC(O)C1.S",
   "barrier": 213,
   "error": 3,
   "type": "loss of hydrogen sulfide"
  },
  {
   "product": "BNPC(O)CC(O)=S",
   "barrier": 220,
   "error": 3
  },
  {
   "product": "OC1=CC(O)PNB1.S",
   "barrier": 225,
   "error": 3,
   "type": "loss of hydrogen sulfide"
  },
  {
   "product": "O.OC1(S)BNP=CC1",
   "barrier": 256,
   "error": 3,
   "type": "loss of water"
  },
  {
   "product": "O.OC1(S)BNPC=C1",
   "barrier": 300,
   "error": 3,
   "type": "loss of water"
  },
  {
   "product": "CC(O)PNBC(=O)S",
   "barrier": 383,
   "error": 3
  }
 ]
}

---

{
 "reactant": "C=CO/C(C)=C(/C)N=C",
 "reactions_kj_mol": [
  {
   "product": "CC1=NCC[C@@H]2O[C@]12C",
   "barrier": 129,
   "error": 3
  },
  {
   "product": "C=C1OC1(C)/C(C)=N\\C",
   "barrier": 245,
   "error": 3
  },
  {
   "product": "C=C=C(C)N=C.CC=O",
   "barrier": 262,
   "error": 3,
   "type": "loss of acetaldehyde"
  },
  {
   "product": "C#C.C=NC(C)C(C)=O",
   "barrier": 269,
   "error": 3,
   "type": "loss of acetylene"
  }
 ]
}

---

{
 "reactant": "CNC(C)C=C=CN",
 "reactions_kj_mol": [
  {
   "product": "C#CCN.C/C=N/C",
   "barrier": 217,
   "error": 2
  },
  {
   "product": "C#CCN.C=CNC",
   "barrier": 269,
   "error": 2
  }
 ]
}

---

{
 "reactant": "CCCC1=C2[CH-][N+]21NC",
 "reactions_kj_mol": [
  {
   "product": "C#C/C(CCC)=N/NC",
   "barrier": 2,
   "error": 3
  }
 ]
}

---

{
 "reactant": "CN=C=C(C)CS",
 "reactions_kj_mol": [
  {
   "product": "C[NH+]=C=C(C)C[S-]",
   "barrier": 150,
   "error": 2,
   "type": "[1,5] hydrogen shift"
  },
  {
   "product": "C/N=C/C1(C)CS1",
   "barrier": 167,
   "error": 9
  },
  {
   "product": "C=S.CC#CNC",
   "barrier": 186,
   "error": 2
  },
  {
   "product": "C[N+]#CC(C)C[S-]",
   "barrier": 193,
   "error": 2,
   "type": "[1,3] hydrogen shift"
  }
 ]
}

---

{
 "reactant": "CCC(CC)CF",
 "reactions_kj_mol": [
  {
   "product": "C=C(CC)CC.F",
   "barrier": 260,
   "error": 2,
   "type": "loss of hydrogen fluoride"
  },
  {
   "product": "CC[C@@H]1C[C@H]1C.F",
   "barrier": 342,
   "error": 2,
   "type": "loss of hydrogen fluoride"
  },
  {
   "product": "CCC1CCC1.F",
   "barrier": 389,
   "error": 2,
   "type": "loss of hydrogen fluoride"
  },
  {
   "product": "C=CCC.CCF",
   "barrier": 443,
   "error": 2
  }
 ]
}

---

{
 "reactant": "CN[C@@]1(C#N)C[C@@H]1N",
 "reactions_kj_mol": [
  {
   "product": "CNC(=C=N)CC=N",
   "barrier": 180,
   "error": 2
  }
 ]
}

---

{
 "reactant": "O=C(F)C1CC1.O=C1SC2NN12",
 "reactions_kj_mol": [
  {
   "product": "O[C@@]1(OC(F)=C2CC2)S[C@H]2NN21",
   "barrier": 244,
   "error": 4,
   "type": "addition"
  }
 ]
}

---

{
 "reactant": "C=CC(Cl)C[S-]",
 "reactions_kj_mol": [
  {
   "product": "C1=CCSC1.[Cl-]",
   "barrier": 97,
   "error": 2,
   "type": "loss of chloride"
  },
  {
   "product": "C=CC(=C)Cl.[SH-]",
   "barrier": 166,
   "error": 2
  }
 ]
}

---

{
 "reactant": "C[C@@H](N)C[C@](C)(F)CO",
 "reactions_kj_mol": [
  {
   "product": "C=C(CO)CC(C)N.F",
   "barrier": 224,
   "error": 3,
   "type": "loss of hydrogen fluoride"
  },
  {
   "product": "C/C(=C\\O)CC(C)N.F",
   "barrier": 251,
   "error": 3,
   "type": "loss of hydrogen fluoride"
  },
  {
   "product": "C/C=C\\C(C)(F)CO.N",
   "barrier": 291,
   "error": 3,
   "type": "loss of ammonia"
  },
  {
   "product": "C=CCC(C)(F)CO.N",
   "barrier": 325,
   "error": 3,
   "type": "loss of ammonia"
  }
 ]
}

---

{
 "reactant": "C=CO/C(C=C)=C/NC",
 "reactions_kj_mol": [
  {
   "product": "C=COC(/C=N/C)=C/C",
   "barrier": 121,
   "error": 3,
   "type": "[1,5] hydrogen shift"
  },
  {
   "product": "CNC=C=CCCC=O",
   "barrier": 209,
   "error": 3,
   "type": "[3,3] sigmatropic shift"
  },
  {
   "product": "C=COC1=CCC1NC",
   "barrier": 214,
   "error": 3,
   "type": "ring closure (ring of 4)"
  },
  {
   "product": "C=C[C-](/C=N/C)/[O+]=C\\C",
   "barrier": 271,
   "error": 3,
   "type": "[1,6] hydrogen shift"
  },
  {
   "product": "C#C.C=CC(=O)CNC",
   "barrier": 274,
   "error": 3,
   "type": "loss of acetylene"
  }
 ]
}